Loss of methanethiol: 12 computed examples (gas phase, no zero-point energy; products apart; closed-shell steps only; from a machine-learned potential)

reaction energy, barrier in kcal/mol
CSC(C#CS)ON | CS.NOC=C=C=S | 12.0 ± 0.6 | 37.1 ± 0.6
CCC(C)(N)SC | C/C=C(/C)N.CS | 19.3 ± 0.5 | 74.4 ± 0.5
CSC(C)/C=C(/N)O | C/C=C/C(=N)O.CS | 12.2 ± 0.6 | 47.6 ± 0.6
CCC(C)C(=N)CS | CCC(C)C#N.CS | 5.4 ± 0.6 | 97.6 ± 0.6
COC(C)(O)CCSC | C=CC(C)(O)OC.CS | 24.3 ± 0.6 | 78.4 ± 0.7
CCC(C)(N)SC | C=C(N)CC.CS | 20.5 ± 0.5 | 47.3 ± 0.5
CSC1C=C(C)C1 | CC1=CC=C1.CS | 59.7 ± 0.5 | 71.3 ± 0.5
CSC1C=C(C)C1 | C=C1C=CC1.CS | 26.9 ± 0.5 | 66.8 ± 0.6
CCC(C)(N)SC | CCC(C)=N.CS | 16.2 ± 0.5 | 44.4 ± 0.5
CSCN=C=N | C=NC#N.CS | 20.2 ± 0.4 | 42.7 ± 0.4
CSC1(N)COB(N=S)C1 | CS.N=C1COB(N=S)C1 | 18.4 ± 2.1 | 52.2 ± 2.1
CSC(C)/C=C(/N)O | C/C=C\C(N)=O.CS | 3.5 ± 0.6 | 27.8 ± 0.6